[R]c1ccccn1 with hydrogen chloride (addition): computed barriers for 6 substituents R (gas phase, no zero-point energy; relative to separate molecules; closed-shell steps only; lowest routes found; ±0.8 kcal/mol)

R = trimethylsilyl: C[Si](C)(C)c1ccccn1.Cl → C[Si](C)(C)[C@H]1N=CC=C[C@@H]1Cl

| R | barrier relative to R = H (kcal/mol) | reaction energy (kcal/mol) |
|---|---|---|
| trimethylsilyl | -10 | 14 |
| dihydroxyboryl | -2 | 18 |
| H | 0 | 15 |
| methoxymethyl | 2 | 16 |
| methoxycarbonyl | 3 | 17 |
| acetamido | 7 | 22 |
(R = H: 55 kcal/mol)